Lowest calculated barriers found (electronic energies, gas phase; products apart; closed-shell steps only)

**C/C=C/SC(C)(NN)OCC**

| product | barrier (kJ/mol) | reaction energy (kJ/mol) | kind |
|---|---|---|---|
| CCC=S.CCO/C(C)=N\N | 105 ± 3 | 25 ± 3 |  |
| C/C=C/S/C(C)=N/N.CCO | 225 ± 3 | 24 ± 3 | loss of ethanol |
| C#CC.CCOC(C)(S)NN | 378 ± 3 | 141 ± 3 |  |


**C[C@@H]1N2C[C@@H](CO2)N1O**

| product | barrier (kJ/mol) | reaction energy (kJ/mol) | kind |
|---|---|---|---|
| CC1=NCC(CO)N1O | 191 ± 9 | -179 ± 3 |  |
| CC1N2CC(CO2)[NH+]1[O-] | 195 ± 3 | 64 ± 3 | [1,2] hydrogen shift |
| CCN1CC(N=O)CO1 | 395 ± 3 | 58 ± 3 |  |


**CB(C)C1=CCC1=O**

| product | barrier (kJ/mol) | reaction energy (kJ/mol) | kind |
|---|---|---|---|
| C=CC(=C=O)B(C)C | 95 ± 2 | -52 ± 2 | ring opening |
| CB(C)[C@@]12C[C@H]1C2=O | 351 ± 9 | 79 ± 2 |  |
| CB(C)[C@@]12C=C[C@@H]1O2 | 360 ± 9 | 190 ± 2 |  |
| CB(C)C1=CC=C1O | 376 ± 3 | 167 ± 2 | [1,3] hydrogen shift |


**C#CC(=O)CC(=O)CF**

| product | barrier (kJ/mol) | reaction energy (kJ/mol) | kind |
|---|---|---|---|
| C=C(CF)OC=C=C=O | 179 ± 3 | 54 ± 3 | [3,3] sigmatropic shift |
| C#CC(=O)/C=C(/O)CF | 253 ± 3 | 8 ± 3 | [1,3] hydrogen shift |
| C#CC(=O)/C=C(\O)CF | 262 ± 3 | -18 ± 3 | [1,3] hydrogen shift |
| C#C/C(O)=C/C(=O)CF | 265 ± 3 | -11 ± 3 | [1,3] hydrogen shift |
| C#CC1(O)C/C(=C/F)O1 | 269 ± 3 | 116 ± 3 |  |
| C#CC(=O)C/C(O)=C\F | 299 ± 3 | 41 ± 3 | [1,3] hydrogen shift |
| O=c1ccoc(CF)c1 | 325 ± 3 | -147 ± 3 |  |


**NC1N=NCOC(=S)S1**

| product | barrier (kJ/mol) | reaction energy (kJ/mol) | kind |
|---|---|---|---|
| N/C=N/N1COC(=S)S1 | 110 ± 3 | -49 ± 3 | [3,3] sigmatropic shift |
| C=NN1SC(=O)SC1N | 176 ± 3 | -101 ± 3 | [3,3] sigmatropic shift |


**C=CC(C=C)OSC**

| product | barrier (kJ/mol) | reaction energy (kJ/mol) | kind |
|---|---|---|---|
| C=CC(O)C=C.C=S | 231 ± 2 | 46 ± 2 |  |
| C=CC1(OSC)CC1 | 289 ± 2 | 19 ± 2 |  |
| C#C.C/C=C/OSC | 296 ± 2 | 151 ± 2 | loss of acetylene |
| C=C/C(=C\C)OSC | 329 ± 2 | -30 ± 2 | [1,3] hydrogen shift |
| C=CC=O.C=CSC | 360 ± 9 | -27 ± 2 |  |
| C=C[C@@H]1OSC[C@@H]1C | 363 ± 3 | -79 ± 2 |  |
| C=CC1CCCSO1 | 412 ± 2 | -95 ± 2 |  |


**C/C(=N\CNN)C(Cl)=C=O**

| product | barrier (kJ/mol) | reaction energy (kJ/mol) | kind |
|---|---|---|---|
| C=C([N-]C[NH2+]N)C(Cl)=C=O | 166 ± 3 | 159 ± 3 | [1,5] hydrogen shift |
| C=NN.CC(=N)C(Cl)=C=O | 223 ± 3 | 38 ± 3 |  |
| C/C(=N\C=N)C(Cl)=C=O.N | 257 ± 3 | -65 ± 3 | loss of ammonia |
| C=NC(C)C(Cl)=C=O.N=N | 264 ± 3 | 109 ± 3 |  |


**CCCOC(CC)CSOC**

| product | barrier (kJ/mol) | reaction energy (kJ/mol) | kind |
|---|---|---|---|
| C=C.CCCOCCSOC | 370 ± 9 | 122 ± 3 | loss of ethylene |